Calculated relative energies of isomers, kcal/mol (electronic energies, gas phase; best shapes found)

| isomer | energy |
|---|---|
| BC(C#C)C#CC(=O)Cl | 0.0 |
| BC1=C(C(=O)Cl)C1C#C | 3.8 ± 0.6 |
| BC1=C(C#C)C/1=C(\O)Cl | 28.1 ± 0.7 |

---

| isomer | energy |
|---|---|
| CNC1(CF)COCN1 | 0.0 |
| CN/C(CF)=N/COC | 4.1 ± 0.6 |
| C=NC(CO)(CF)NC | 9.5 ± 0.6 |
| C/N=C(/CF)COCN | 11.4 ± 0.6 |
| C[NH2+]C1([CH-]F)COCN1 | 63.4 ± 0.7 |

---

| isomer | energy |
|---|---|
| NC1(C(=O)F)CC1 | 0.0 |
| NC1=C(F)OCC1 | 14.8 ± 0.5 |
| CCOC(F)=C=N | 45.5 ± 0.5 |
| NC1C[CH-][O+]=C1F | 61.7 ± 2.1 |

---

| isomer | energy |
|---|---|
| CC(=O)/C=C\C(=O)Cl | 0.0 |
| C=C(O)/C=C/C(=O)Cl | 2.5 ± 0.6 |
| O=C(Cl)CC1CC1=O | 22.7 ± 0.6 |
| ClC12CC=C(CO1)O2 | 66.2 ± 0.6 |

---

| isomer | energy |
|---|---|
| CN(CCBr)[SiH](F)CCl | 0.0 |
| CN(C[C@H](F)Br)[Si@@H](C)Cl | 10.6 ± 0.6 |
| CN(CC(F)Br)[SiH2]CCl | 56.5 ± 0.6 |
| C[NH+](C[C-](F)Br)[SiH2]CCl | 120.0 ± 0.7 |

---

| isomer | energy |
|---|---|
| CO[C@]12C[C@@]1(C(=O)Cl)CC2=O | 0.0 |
| C=C(CC(=C=O)OC)C(=O)Cl | 7.8 ± 0.8 |
| CO[C@@]12C[C@@](C(=O)Cl)(C1)C2=O | 14.3 ± 0.8 |
| C=C(COC#COC)C(=O)Cl | 51.7 ± 0.8 |